Calculated reactions (gas phase, electronic energies; machine-learned potential)

C/C=C/C=C=C1[S:1][N:2]1NC → C/C=C/C=C=C([S-:1])/[N:2]=[NH+]/C (ring opening): broken S1–N2; barrier 10.4 ± 2.1 kcal/mol; ΔE -11.6 ± 0.7 kcal/mol

C/C=C/C=[C:1]=C1[S:2][N:3]1[NH:4]C → C/C=C/C=[CH:1]\C(=[S:2])/[N:3]=[N:4]/C (rearrangement): broken S2–N3, N4–H5; formed C1–H5; barrier 14.4 ± 0.7 kcal/mol; ΔE -38.9 ± 0.7 kcal/mol